Addition: 25 computed examples (electronic energies, gas phase; relative to separate molecules; closed-shell steps only)

(barrier; eV)
BO.N=CS>>BOC(N)S  1.47 ± 0.02
BO.N=CC1CC1>>BOC(N)C1CC1  1.43 ± 0.02
BO.C#CC=N>>C=C=CNBO  1.58 ± 0.02
F[C@@H]1C[C@@H]2O[C@H]12.NC(=O)/C=C\Cl>>N/C(O)=C/[C@@H](Cl)[C@]12C[C@@H](F)[C@H]1O2  2.28 ± 0.04
C=CCC=N.c1c[nH]cn1>>C=C/C=C/NC1CNC=N1  1.81 ± 0.03
C1=CCC=C1.C=CC=N>>N=CCCC1C=CC=C1  1.37 ± 0.03
O=C/C=C\F.SSC1=NNC1>>O=CCC(F)SSC1=NNC1  2.06 ± 0.03
CSCC(=O)P.O[C@@H]1CO[C@H]1Cl>>CSC[C@](O)(P)O[C@@H]1CO[C@H]1Cl  1.88 ± 0.04
C1=CCC=C1.N=CC=O>>N=CC(O)C1C=CC=C1  1.13 ± 0.03
C=C/C=C/OC.N=CC1CO1>>C/C=C\[C@@H](/N=C/[C@H]1CO1)OC  1.76 ± 0.03
COC=N.c1ccoc1>>N=COCC1C=CCO1  2.94 ± 0.03
C=CC=C.CSC=N>>C/C=C\CC(=N)SC  1.90 ± 0.03
N.N#CCC=N>>N#CCC(N)N  1.82 ± 0.02
C=CC(=O)S.N=CON>>NO/C=N/C/C=C(/O)S  2.35 ± 0.03
BO.CS(=O)(=O)C=N>>CS(=O)(=O)CNBO  0.56 ± 0.02
C=C/C=C\OC.N=CCl>>C/C=C\C(OC)C(=N)Cl  1.86 ± 0.03
C/C=C/C1=CN1.N/N=C(/O)CCl>>C/C=C/C1(O/C(CCl)=N/N)[CH-][NH2+]1  0.57 ± 0.04
C#C/C(C)=C\Cl.O[C@@H]1C[C@]1(O)Br>>C=C(O[C@]1(Br)C[C@H]1O)/C(C)=C\Cl  2.03 ± 0.04
N=CCN.c1ccoc1>>NC/C=N/C1C=COC1  2.56 ± 0.09
Cl.N=CCCO>>NC(Cl)CCO  0.52 ± 0.02
N#CC=N.NO>>N=CC(=N)ON  2.20 ± 0.02
FCC=C=S.O=c1oc2nn1NCN2>>O=C1OC2(/C([S-])=C\CF)N=[N+]1NCN2  0.59 ± 0.05
N#CCC=N.c1c[nH]cn1>>N=CC=C=NC1CN=CN1  1.98 ± 0.03
BrCC1C=CC1.CC(=N)SN=O>>C[C@@](N)(SN=O)[C@H]1C=C[C@@H]1CBr  1.64 ± 0.04
C=CC(=C)OC.N=CC(F)(F)F>>CO/C(C)=C/CC(=N)C(F)(F)F  1.84 ± 0.04